Lowest calculated barriers found (gas phase, electronic energies; reactants and products apart; closed-shell steps only)

Start: CC1=CC1[SiH3].NN(Cl)C(=O)O

| product | reaction energy (kcal/mol) | barrier (kcal/mol) | kind |
|---|---|---|---|
| C[C@@]1(OC(=O)N(N)Cl)C[C@H]1[SiH3] | -41 ± 1 | 18 ± 1 | addition |
| CC1=C([SiH3])C1C(O)(O)N(N)Cl | -17 ± 1 | 32 ± 1 | addition |

---

Start: C=NCC1CC1=C

| product | reaction energy (kcal/mol) | barrier (kcal/mol) | kind |
|---|---|---|---|
| C=NCCC1=CC1 | 13 ± 1 | 40 ± 1 | [3,3] sigmatropic shift |
| C=CC/C=C/N=C | -19 ± 1 | 64 ± 1 |  |
| C1CC2=C(CN1)C2 | 9 ± 1 | 70 ± 1 |  |

---

Start: CC[C@@H]1C[C@H](O)[C@H]1Cl

| product | reaction energy (kcal/mol) | barrier (kcal/mol) | kind |
|---|---|---|---|
| CCC1C=C(O)C1.Cl | 20 ± 1 | 64 ± 1 | loss of hydrogen chloride |
| CCC1=CC(O)C1.Cl | 24 ± 1 | 66 ± 1 | loss of hydrogen chloride |
| CCC1CC=C1Cl.O | 18 ± 1 | 78 ± 1 | loss of water |
| C=CCC.O/C=C\Cl | 23 ± 1 | 78 ± 1 | retro-[2+2] cycloaddition |
| CC[C@@H]1C=C[C@H]1Cl.O | 20 ± 1 | 78 ± 1 | loss of water |
| CC[C@H](C)[C@H](Cl)C=O | -8 ± 1 | 79 ± 1 |  |
| CCC(CCl)CC=O | -10 ± 1 | 80 ± 1 |  |

---

Start: BrC1N=CON1

| product | reaction energy (kcal/mol) | barrier (kcal/mol) | kind |
|---|---|---|---|
| Br.c1ncon1 | -10 ± 1 | 15 ± 1 | loss of hydrogen bromide |
| O=CN1NC1Br | 9 ± 1 | 48 ± 2 | [1,3] shift of a group |
| N/C(Br)=N\C=O | -44 ± 1 | 53 ± 1 |  |

---

Start: COC1=C(O)C(N)OC1

| product | reaction energy (kcal/mol) | barrier (kcal/mol) | kind |
|---|---|---|---|
| CO/C(CO)=C(\O)C=N | 5 ± 1 | 51 ± 1 |  |
| C=C(OC)C(=O)C=O.N | 13 ± 1 | 57 ± 1 | loss of ammonia |
| COc1cocc1O.N | 9 ± 1 | 67 ± 1 | loss of ammonia |
| CO[C@@H]1CO[C@@H](N)C1=O | -3 ± 1 | 70 ± 1 |  |
| COC1(N)COC=C1O | 4 ± 1 | 76 ± 1 | [1,3] shift of a group |

---

Start: CC#C[Si]1(CC)CCC1

| product | reaction energy (kcal/mol) | barrier (kcal/mol) | kind |
|---|---|---|---|
| CC[Si]1=C=C(C)CCC1 | 33 ± 1 | 69 ± 1 | [1,3] shift of a group |
| C=C[Si](C)(C#CC)CC | -4 ± 1 | 78 ± 2 |  |
| CC#C/[Si](=C/C)CCC | 26 ± 1 | 82 ± 1 |  |
| C#CC.CC=[Si]1CCC1 | 64 ± 1 | 96 ± 1 |  |

---

Start: C=C1C[C@@H](O)[C@H]1OC

| product | reaction energy (kcal/mol) | barrier (kcal/mol) | kind |
|---|---|---|---|
| CO/C=C(\C)CC=O | -16 ± 1 | 41 ± 1 |  |

---

Start: C=NCC(C)(Cl)CO

| product | reaction energy (kcal/mol) | barrier (kcal/mol) | kind |
|---|---|---|---|
| CNCC(C)(Cl)C=O | -3 ± 1 | 44 ± 1 |  |
| C=NCC(C)(O)CCl | -2 ± 1 | 52 ± 1 |  |
| C=NC/C(C)=C\O.Cl | 16 ± 1 | 53 ± 1 | loss of hydrogen chloride |
| C=NCC(=C)CO.Cl | 23 ± 1 | 53 ± 1 | loss of hydrogen chloride |
| C=N/C=C(/C)CO.Cl | 17 ± 1 | 54 ± 1 | loss of hydrogen chloride |
| CC1(Cl)CNCOC1 | -10 ± 1 | 58 ± 1 |  |
| C/C(Cl)=C/O.C=NC | 23 ± 1 | 60 ± 1 |  |
| C=C(Cl)CO.C=NC | 31 ± 1 | 65 ± 1 |  |
| C=NC(C)(CO)CCl | 4 ± 1 | 74 ± 1 |  |
| C=NCC(C)Cl.C=O | 23 ± 1 | 99 ± 1 | loss of formaldehyde |